Loss of methane, calculated barrier and reaction energy (gas phase, no zero-point energy; products apart; closed-shell steps only)

barrier, reaction energy in kcal/mol
C/C(O)=C(\O)C(C)O → C.CC(=O)/C(O)=C/O: 62 ± 1, 3 ± 1
C[Si]1(O)CC1 → C.O=[Si]1CC1: 70 ± 1, 47 ± 1
C=C=C(CC)[SiH](C)O → C.C#C/C(CC)=[SiH]\O: 85 ± 1, 52 ± 1
CC(C)(N)CC(C)(O)O → C.CC(=N)CC(C)(O)O: 88 ± 2, 12 ± 1
C=C/N=C(C)/C(C)=C(\C)F → C.C=CN=C=C(C)C(=C)F: 89 ± 1, 30 ± 1
C/C(=C\F)CC(C)O → C.C/C(=C\F)CC=O: 92 ± 1, 14 ± 1
CC1(CBr)CNC1 → C.C=C(C=N)CBr: 97 ± 2, 4 ± 1
CC(N)(O)C#CS → C.N=C(O)C#CS: 98 ± 1, 6 ± 1
CC(=N)[C@H]1C=C[C@H](N)O1 → C.N#C[C@H]1C=C[C@H](N)O1: 101 ± 1, 10 ± 1
CC(=N)CSC(C)C → C.CC(C)SCC#N: 103 ± 1, 7 ± 1
CCCOC(C)(F)NN → C.CCCO/C(F)=N\N: 104 ± 1, 18 ± 1
CC(C)[C@H](N)[C@@H](C)[C@H](C)N → C.C/C(=C/N)C(N)C(C)C: 113 ± 1, 15 ± 1